Computed activation energies (electronic energies, gas phase; machine-learned potential, ±0.6 kcal/mol)

Reactions of C[C@@]1(N)C[C@@]1(Cl)C#N
  C=C(C#N)C(C)=N.Cl   activation energy 29.9 kcal/mol
  CC(=N)CC(Cl)C#N   activation energy 39.2 kcal/mol
  C=C(N)CC(Cl)=C=N   activation energy 44.0 kcal/mol
  C=C(N)CC(Cl)C#N   activation energy 46.5 kcal/mol
  CC(=N)CC(Cl)=C=N   activation energy 53.3 kcal/mol